Calculated reaction path (electronic energies, gas phase; machine-learned potential, ±2 kcal/mol)

O=C/C(O)=C1/OCS1 → C=[S+]/C([O-])=C(/O)C=O (ring opening)

Reactant (Å):
O -1.49 -1.92 -0.96
C -0.45 -1.57 -1.50
C 0.38 -0.50 -0.98
O 1.53 -0.21 -1.67
C -0.01 0.12 0.14
O 0.63 1.14 0.78
C -0.33 1.29 1.84
S -1.39 -0.06 1.19
H -0.09 -2.06 -2.41
H 1.99 0.50 -1.22
H -0.79 2.27 1.81
H 0.12 1.08 2.80

Transition state (Å), 38 kcal/mol above it:
O -1.60 -1.72 -1.00
C -0.55 -1.46 -1.55
C 0.38 -0.47 -1.05
O 1.54 -0.29 -1.75
C 0.15 0.21 0.11
O 0.90 1.15 0.60
C -0.49 1.19 2.09
S -1.10 -0.19 1.26
H -0.21 -2.00 -2.45
H 2.05 0.38 -1.29
H -0.58 2.17 1.66
H -0.40 1.13 3.17

Product (Å), at 10 kcal/mol:
O -1.39 -2.03 -0.78
C -0.48 -1.59 -1.45
C 0.36 -0.46 -1.10
O 1.31 -0.15 -1.99
C 0.31 0.37 0.04
O 1.09 1.31 0.22
C -0.64 1.13 2.33
S -0.95 -0.04 1.22
H -0.21 -2.04 -2.42
H 1.77 0.62 -1.62
H 0.17 1.82 2.14
H -1.26 1.16 3.21

Bond lengths, start to saddle to product (Å; atoms in order): O6-C7 1.45, 2.04, 2.73